Loss of methanol, calculated (gas phase, no zero-point energy; products apart; closed-shell steps only)

(barrier, reaction energy; kcal/mol)
COC(C)NC=O>>C/C=N/C=O.CO  54.5 ± 0.5  27.6 ± 0.5
CON(N)CC1=CSC(N)C1>>CO.N=NCC1=CSC(N)C1  43.2 ± 0.8  -11.6 ± 0.8
COC1(NO)CCC1>>CO.ON=C1CCC1  55.4 ± 0.6  8.8 ± 0.6
CCN(SC)C(=N)OC>>CCN(C#N)SC.CO  70.1 ± 0.6  23.7 ± 0.6
CC/C(OC)=C(\C)C=S>>CC=C=C(C)C=S.CO  74.0 ± 0.7  29.1 ± 0.6
CO[C@]1(N)CCC(=C=N)[C@@H]1C>>CC1C(=N)CCC1=C=N.CO  58.7 ± 0.8  15.1 ± 0.8
C=NC(C)(OC)OCC>>C=NC(=C)OCC.CO  69.5 ± 0.7  21.0 ± 0.6
CON(N)CC1=CSC(N)C1>>CO.N/N=C/C1=CSC(N)C1  48.2 ± 0.8  -19.2 ± 0.8
CCC(O)(OC)C(C)C>>CCC(O)=C(C)C.CO  68.2 ± 0.4  21.0 ± 0.4
CCCC(C)(CCl)OC>>C=C(CCl)CCC.CO  66.0 ± 0.6  17.5 ± 0.6